Addition, calculated barrier and reaction energy (electronic energies, gas phase; relative to the pair in contact; from a machine-learned potential, ±0.04 eV)

(barrier, reaction energy; eV)
- F.[C-]#Cc1ccc(C(F)(F)F)cc1 → F/C=[C-]\c1ccc(C(F)(F)F)cc1: 0.99, 0.47
- C=[N+]([O-])[O-].Nc1ccc(C2=CC(=O)NC2=O)cc1 → C=[N+]([O-])OC1C(=O)NC([O-])=C1c1ccc(N)cc1: 0.35, 0.21
- C=[N+]([O-])[O-].CCC1=CC(=O)NC1=O → C=[N+]([O-])OC1C(=O)NC([O-])=C1CC: 0.66, 0.60
- C=[N+]([O-])[O-].CSC(=O)CC(C)(C)C → CSC([O-])(C[N+](=O)[O-])CC(C)(C)C: 0.43, -0.18